Computed reactions, easiest found (gas phase, electronic energies; products apart; from a machine-learned potential)

reaction, barrier, reaction energy (kcal/mol)
NC1(CC#CF)NCO1 >> C=O.N=C(N)CC#CF  29.4 ± 0.7  1.2 ± 0.6
NC1(CC#CF)NCO1 >> C=N.NC(=O)CC#CF  40.1 ± 0.6  -10.2 ± 0.6
C=C/N=C\P(N)CC >> CC/P=C\N=C/CN  43.5 ± 0.6  15.1 ± 0.6
C=C/N=C\P(N)CC >> C/C=P/N.C=CN=C  74.2 ± 2.1  24.9 ± 0.6